Hydrogen shift, calculated (gas phase, no zero-point energy; closed-shell steps only; from a machine-learned potential)

barrier, reaction energy in kcal/mol
C=C1[BH2-]O/C(=[S+]\C=S)C1 | C=C1BOC(SC=S)C1 | 29.6 ± 0.6 | -34.5 ± 0.6
CC1NC=CC=C1N | C[C-]1[NH+]=CCC=C1N | 52.7 ± 0.7 | 25.5 ± 0.6
C[C@H]1NC(C)(C)C(=O)[C@@H]1C | CC1=C([O-])C(C)(C)[NH2+]C1C | 56.6 ± 0.7 | 35.5 ± 0.7
C[C@]1(O)C(C(F)=S)=C2O[C@H]1[SiH2]2 | C[C@]1(O)/C(=C(/F)[S-])C2=[SiH][C@@H]1[OH+]2 | 57.4 ± 0.8 | 38.4 ± 0.8
OCC1=CSC(Br)S1 | OCC1C=[S+][C-](Br)S1 | 68.3 ± 0.6 | 38.2 ± 0.6
COC/[O+]=C(C)\C=C\c1ccc(Cl)cc1 | C=[O+]CO/C(C)=C/C=C1/C=CC(Cl)=CC1 | 69.8 ± 1.1 | 60.0 ± 1.1
CO[C@H]1C[C@](C)(S)CCN1 | CO[C@H]1C[C@](C)(S)[CH-]C[NH2+]1 | 71.7 ± 0.7 | 64.0 ± 0.7
CC1=CCC(N)N1O | CC1=C[CH-]C(N)[NH+]1O | 73.1 ± 0.6 | 58.5 ± 0.6
CC1(C)CCNC1 | CC1(C)[CH-]C[NH2+]C1 | 75.5 ± 0.5 | 70.1 ± 0.5